Computed reactant, transition state and product (gas phase, no zero-point energy; machine-learned potential, ±0.5 kcal/mol)

C/C(O)=C(\S)CCF → C=C(O)C(=S)CCF.[H][H] (loss of hydrogen)

Reactant (Å):
C -1.2 -0.4 -2.2
C -0.1 -0.2 -1.2
O 1.1 0.3 -1.7
C -0.1 -0.4 0.1
S -1.5 -1.2 0.9
C 1.1 -0.1 1.0
C 0.7 0.8 2.2
F 0.2 1.9 1.8
H -2.0 -0.9 -1.7
H -1.4 0.5 -2.7
H -0.8 -1.1 -3.0
H 0.9 0.5 -2.7
H -2.0 -0.2 1.5
H 1.5 -1.0 1.4
H 1.9 0.4 0.4
H 1.6 1.0 2.8
H -0.0 0.3 2.8

Transition state (Å), 57.9 kcal/mol above it:
C -1.2 -0.4 -1.9
C 0.0 -0.4 -1.2
O 1.1 0.4 -1.6
C 0.0 -0.7 0.2
S -1.4 -1.3 0.9
C 1.2 -0.3 1.1
C 0.8 0.9 1.9
F 0.5 2.0 1.1
H -1.8 -1.3 -1.8
H -2.2 0.2 -0.9
H -1.2 0.0 -2.9
H 1.0 0.5 -2.5
H -2.3 -0.0 -0.1
H 1.4 -1.1 1.7
H 2.1 -0.1 0.5
H 1.7 1.2 2.5
H -0.0 0.7 2.5

Product (Å), at 33.9 kcal/mol:
C -1.0 -0.7 -2.1
C 0.1 -0.6 -1.3
O 1.3 -0.1 -1.7
C 0.1 -1.0 0.1
S -1.0 -2.0 0.8
C 1.2 -0.4 1.0
C 0.7 0.9 1.7
F 0.4 1.8 0.7
H -1.9 -1.1 -1.7
H -2.3 1.5 0.5
H -0.9 -0.3 -3.1
H 1.2 0.2 -2.6
H -2.8 1.0 0.7
H 1.4 -1.1 1.8
H 2.1 -0.2 0.4
H 1.4 1.3 2.3
H -0.3 0.7 2.2

Changing bonds at start, saddle and product (Å; atoms numbered as listed): C1–H10 1.09, 1.59, 3.61; S5–H13 1.34, 1.84, 3.46; H10–H13 4.23, 0.89, 0.74


C=C=CN(C)CN → C=C[CH-][N+](=C)CN ([1,4] hydrogen shift)

Reactant (Å):
C -1.9 2.3 -1.2
C -1.3 1.1 -0.9
C -0.8 -0.0 -0.5
N 0.1 -0.3 0.5
C 0.6 0.9 1.2
C 1.1 -1.3 0.3
N 0.5 -2.5 -0.0
H -1.5 3.0 -1.9
H -2.8 2.6 -0.7
H -1.0 -0.9 -1.1
H 1.2 0.7 2.0
H -0.2 1.6 1.5
H 1.2 1.5 0.5
H 1.8 -1.3 1.2
H 1.7 -1.0 -0.6
H 1.1 -3.2 -0.4
H 0.0 -2.9 0.8

Transition state (Å), 37.5 kcal/mol above it:
C -2.1 2.1 -0.8
C -1.3 1.2 -0.3
C -0.5 0.1 -0.6
N 0.6 -0.1 0.1
C 0.7 1.0 1.0
C 1.3 -1.3 0.3
N 0.5 -2.4 -0.1
H -2.0 2.3 -1.9
H -2.8 2.7 -0.3
H -0.8 -0.7 -1.3
H 1.3 0.7 1.9
H -0.7 1.3 1.0
H 1.1 1.9 0.6
H 1.6 -1.3 1.3
H 2.2 -1.3 -0.4
H 1.0 -3.2 -0.3
H -0.2 -2.7 0.6

Product (Å), at 10.9 kcal/mol:
C -2.1 1.9 -1.3
C -1.2 1.4 -0.3
C -0.4 0.3 -0.4
N 0.6 0.0 0.5
C 1.0 0.8 1.5
C 1.3 -1.3 0.3
N 0.4 -2.3 -0.1
H -2.2 1.4 -2.2
H -2.8 2.7 -1.1
H -0.5 -0.4 -1.2
H 1.7 0.4 2.2
H -1.2 2.0 0.6
H 0.7 1.8 1.6
H 1.8 -1.4 1.2
H 2.0 -1.1 -0.5
H 0.9 -3.1 -0.6
H -0.1 -2.7 0.7

Bond lengths, start to saddle to product (Å; atoms in order): C5–H12 1.09, 1.46, 2.66; C2–H12 2.61, 1.37, 1.08